Calculated reactions, lowest barriers found (electronic energies, gas phase; products apart; closed-shell steps only; from a machine-learned potential)

Reactions of C=CP(F)C=O
* C/C=P\F.[C-]#[O+], barrier 30.5 ± 0.4 kcal/mol, ΔE = -8.4 ± 0.4 kcal/mol  (loss of carbon monoxide)
* C/C=P/F.[C-]#[O+], barrier 33.1 ± 0.5 kcal/mol, ΔE = -7.3 ± 0.4 kcal/mol  (loss of carbon monoxide)
* FP1=CCOC=1, barrier 50.9 ± 0.4 kcal/mol, ΔE = +32.0 ± 0.5 kcal/mol  (ring closure (ring of 5))
* O=CC/C=P/F, barrier 53.5 ± 0.6 kcal/mol, ΔE = -5.2 ± 0.4 kcal/mol  ([1,3] shift of a group)
* C#C.O/C=P/F, barrier 65.1 ± 0.4 kcal/mol, ΔE = +46.9 ± 0.4 kcal/mol  (loss of acetylene)

Reactions of O=S1(=O)CCC=C1c1ccc(Cl)cc1
* O=S1(O)=C(c2ccc(Cl)cc2)C=CC1, barrier 62.1 ± 1.0 kcal/mol, ΔE = +43.1 ± 1.0 kcal/mol  ([1,5] hydrogen shift)
* O=S1(=O)[C@@H]2CC[C@@]21c1ccc(Cl)cc1, barrier 92.6 ± 2.2 kcal/mol, ΔE = +39.9 ± 1.0 kcal/mol

Reactions of CC/C(=C/O)C(Cl)=C=O
* CC/C(C=O)=C(\Cl)C=O, barrier 29.5 ± 0.6 kcal/mol, ΔE = -12.1 ± 0.6 kcal/mol  ([1,5] hydrogen shift)
* CCC1=C(Cl)C(=O)C1O, barrier 34.7 ± 0.6 kcal/mol, ΔE = -6.0 ± 0.6 kcal/mol  (ring closure (ring of 4))
* CCC1=COC(=O)C1Cl, barrier 46.7 ± 0.6 kcal/mol, ΔE = -30.4 ± 0.6 kcal/mol